Isomers by computed energy, kJ/mol (electronic energies, gas phase; best shapes found; from a machine-learned potential, ±1.5 kJ/mol)

N#CO/C=C/[SiH2]F  0
O=C=NC(F)C=[SiH2]  180
N#CO[C@@H]1[SiH2][C@@H]1F  332

---

C=C(CCC(C)=O)OC  0
CO/C=C(/C)CC(C)=O  10
COC/C=C\CC(C)=O  41
CO[C@@H]1C[C@@H]1CC(C)=O  59